Loss of acetone: 5 computed examples (gas phase, no zero-point energy; products apart; closed-shell steps only; ±0.6 kcal/mol)

barrier, reaction energy in kcal/mol
- C=C(C)ON(O)CC → C/C=N/O.CC(C)=O: 24.6, -32.8
- C=C=C=C(C)CC(C)(C)O → C=C=C=C(C)C.CC(C)=O: 84.9, 10.5
- CN1CN=C(SC(C)(C)O)O1 → CC(C)=O.CN1CN=C(S)O1: 44.1, 15.7
- C=C(C)ON(O)CC → CC(C)=O.CCN=O: 24.6, -17.0
- CN1CN=C(SC(C)(C)O)O1 → CC(C)=O.CN1CNC(=S)O1: 14.8, 7.8